Calculated reactions, lowest barriers found (electronic energies, gas phase; reactants and products apart; closed-shell steps only; machine-learned potential)

reaction, barrier, reaction energy (kJ/mol)
C=CCC(=O)OC.c1c[nH]cn1 -> COC(=O)C[C@H]1C[C@H]2C=N[C@@H]1N2 | 109 ± 4 | -32 ± 4
C=CCC(=O)OC.c1c[nH]cn1 -> COC(=O)/C=C/CC1NC=CN1 | 148 ± 4 | +33 ± 4
C=CCC(=O)OC.c1c[nH]cn1 -> COC(=O)/C=C/CC1CN=CN1 | 180 ± 4 | -24 ± 4
NCCC(=O)OCC=O -> C=C(O)OCC=O.C=N | 233 ± 3 | +204 ± 3
NCCC(=O)OCC=O -> NCCC(=O)O/C=C/O | 300 ± 3 | +41 ± 3
NCCC(=O)OCC=O -> NCC=C=O.O=CCO | 335 ± 3 | +163 ± 3
NCCC(=O)OCC=O -> NC/C=C(\O)OCC=O | 339 ± 3 | +94 ± 3
NCCC(=O)OCC=O -> NCC[C]O.O=CC=O | 424 ± 3 | +357 ± 3
NCCC(=O)OCC=O -> C=N.CC(=O)OCC=O | 436 ± 3 | +93 ± 3
CC(=O)[C@]1(O)OC[C@H]2O[C@H]21 -> CC(=O)C(=O)[C@@H]1O[C@@H]1CO | 190 ± 2 | +30 ± 2
CC(=O)[C@]1(O)OC[C@H]2O[C@H]21 -> C[C@]1(O)C(=O)OC[C@H]2O[C@H]21 | 216 ± 2 | -45 ± 2
CC(=O)[C@]1(O)OC[C@H]2O[C@H]21 -> CC(=O)C1(O)OCCC1=O | 250 ± 9 | -102 ± 2
CC(=O)[C@]1(O)OC[C@H]2O[C@H]21 -> C/C(O)=C(\O)[C@@H]1O[C@@H]1C=O | 261 ± 2 | +68 ± 2
C=C=CC(=O)N=C=CC#CC -> C=C(C=C=O)C(C#N)C#CC | 129 ± 3 | -114 ± 3
C=C=CC(=O)N=C=CC#CC -> C=C=CC(=O)C(C)=C=CC#N | 214 ± 9 | -102 ± 3
CCC1(Br)C=C(F)CO1 -> Br.CCc1cc(F)co1 | 92 ± 3 | +29 ± 3
CCC1(Br)C=C(F)CO1 -> Br.C/C=C1/C=C(F)CO1 | 106 ± 3 | +73 ± 3
CCC1(Br)C=C(F)CO1 -> C=C(F)C(Br)C(=O)CC | 208 ± 3 | 0 ± 3
CCC1(Br)C=C(F)CO1 -> C/C=C(Br)/C=C(/F)CO | 303 ± 3 | +50 ± 3
CCC1(Br)C=C(F)CO1 -> C=C.FC1C=C(Br)OC1 | 313 ± 3 | +127 ± 3
CCC1(Br)C=C(F)CO1 -> CC.Fc1coc(Br)c1 | 344 ± 3 | +77 ± 3
CCSC(C)(O)N=O -> C/C(O)=N\O.CC=S | 136 ± 2 | +17 ± 2
CCSC(C)(O)N=O -> C=C(N=O)SCC.O | 317 ± 2 | +98 ± 2
COc1ccc(-c2cccs2)o1 -> CO/C(=C\C=C=O)c1cccs1 | 323 ± 9 | +74 ± 4
C=C(C)COC(C)=O.F -> C=C(C)COC(C)(O)F | 131 ± 3 | +7 ± 3
C=C(C)COC(C)=O.F -> CC(=O)OCC(C)(C)F | 180 ± 3 | -75 ± 3